Calculated barriers for different R in [R]NC(C)=O with hydrogen sulfide (addition) (gas phase, no zero-point energy; relative to separate molecules; lowest routes found)

R = hydroxy: CC(=O)NO.S → CC(O)(S)NO

barrier, reaction energy (kcal/mol)
dimethylphosphino: 30.3 ± 0.6, 7.5 ± 0.6
acetamido: 31.1 ± 0.6, 3.2 ± 0.6
hydroxy: 32.0 ± 0.4, 0.9 ± 0.5
4-cyanophenyl: 33.5 ± 0.9, 5.8 ± 0.9
4-(trifluoromethyl)phenyl: 33.6 ± 1.1, 7.2 ± 1.1
2-furyl: 35.2 ± 0.7, 5.9 ± 0.7